Lowest calculated barriers found (gas phase, electronic energies; products apart; closed-shell steps only; machine-learned potential)

# CNC1(C)NOC(=S)O1
1. CN/C(C)=[NH+]/[O-].O=C=S; barrier 8.4 ± 0.6 kcal/mol; reaction energy 3.5 ± 0.7 kcal/mol
2. CN/C(C)=[NH+]\[O-].O=C=S; barrier 8.6 ± 0.7 kcal/mol; reaction energy 3.4 ± 0.7 kcal/mol


# CC1(CN)COC/C1=N/Br
1. CC1(CN)COC=C1NBr; barrier 67.7 ± 0.7 kcal/mol; reaction energy 7.1 ± 0.7 kcal/mol
2. CC(C)(CN)/C(C=O)=N\Br; barrier 94.2 ± 2.1 kcal/mol; reaction energy 2.5 ± 0.7 kcal/mol
3. C=N.CC1COC/C1=N/Br; barrier 99.3 ± 0.8 kcal/mol; reaction energy 21.9 ± 0.7 kcal/mol


# C=C(C)N(C)OCCC
1. C=NC(=C)C.CCCO; barrier 54.7 ± 2.1 kcal/mol; reaction energy -15.9 ± 0.6 kcal/mol